Calculated relative energies of isomers, kcal/mol (electronic energies, gas phase; best shapes found; from a machine-learned potential)

C=NN1CNCS1  0.0
C=NCS/N=N\C  11.8 ± 0.5
[S-]C[NH+]1CN=NC1  18.2 ± 0.5
C=NC[NH+]([S-])N=C  29.1 ± 0.5
C=NN([S-])C[NH+]=C  38.8 ± 0.5

CCC(=N/O)/N=C(\C)CC  0.0
C/C=C(\C)N/C(CC)=N\O  7.5 ± 0.7
CCC(/N=C(\C)CC)=[NH+]/[O-]  10.3 ± 0.7
C/C=C(/N=C(\C)CC)NO  18.1 ± 0.7
CC/C(N=O)=N/C(C)CC  23.9 ± 2.1